Lowest calculated barriers found (electronic energies, gas phase; products apart; closed-shell steps only; from a machine-learned potential)

reaction, barrier, reaction energy (kcal/mol)
NC[C@]12CC[C@H]1NC2 >> NCC1(CN)C=CC1  68.4 ± 0.6  -6.3 ± 0.6
NC[C@]12CC[C@H]1NC2 >> CCC1(CN)C=NC1  90.8 ± 0.6  -9.5 ± 0.6
C[C@H]1N[C@@H](N)C1=O >> CC1N=CC1=O.N  56.0 ± 0.5  15.8 ± 0.5
C[C@H]1N[C@@H](N)C1=O >> C=CC(=O)C(N)N  62.9 ± 2.1  -6.2 ± 0.5
C[C@H]1N[C@@H](N)C1=O >> CC(N)C(=O)C=N  84.5 ± 0.5  -7.5 ± 0.5
CCO[C@]1(N)CO[C@@H]1C(C)C >> CCOC(N)(C=C(C)C)CO  66.7 ± 0.8  -7.8 ± 0.8
CCO[C@]1(N)CO[C@@H]1C(C)C >> CCO[C@]1(N)CO[C@H](C)[C@@H]1C  86.7 ± 0.8  -16.6 ± 0.8
C/C=C(/CCC)C(=O)OCC >> C=C/C(CCC)=C(\O)OCC  41.2 ± 0.5  25.8 ± 0.4
C/C=C(/CCC)C(=O)OCC >> C=C.C=C(CC)C(=O)OCC  59.3 ± 0.5  26.2 ± 0.4
C/C=C(/CCC)C(=O)OCC >> C=CC(=C=O)CCC.CCO  62.2 ± 0.5  40.2 ± 0.5
C/C=C(/CCC)C(=O)OCC >> CC=O.CCCC(=C=O)CC  66.3 ± 0.4  31.2 ± 0.5
C/C=C(/CCC)C(=O)OCC >> C=CC.CC=C=C(O)OCC  87.6 ± 0.4  67.2 ± 0.4
C=C1CC(O)=C1O >> C=C=C(O)C(=C)O  40.4 ± 0.3  7.6 ± 0.3
C=C1CC(O)=C1O >> C[C@]12C[C@]1(O)C2=O  57.3 ± 0.3  6.7 ± 0.3
C=C1CC(O)=C1O >> C=C1CC(O)C1=O  66.5 ± 0.4  -7.6 ± 0.3
C=C1CC(O)=C1O >> CC1=C(O)C(=O)C1  68.1 ± 0.4  -18.3 ± 0.3
C=C1CC(O)=C1O >> C=C(C)C(O)=C=O  76.9 ± 0.4  -4.5 ± 0.3
C=C1CC(O)=C1O >> CC1=CC(O)=C1O  82.2 ± 0.3  35.6 ± 0.3
O=C(Cl)C(=O)C1C=CC1 >> C=C/C=C/C(=O)C(=O)Cl  31.3 ± 0.6  -14.0 ± 0.6
O=C(Cl)C(=O)C1C=CC1 >> O=C(Cl)[C@]1(O)[C@H]2C=C[C@H]21  56.9 ± 0.6  26.8 ± 0.6
O=C(Cl)C(=O)C1C=CC1 >> O=C=C(Cl)OC1C=CC1  61.3 ± 0.6  40.7 ± 0.6
O=C(Cl)C(=O)C1C=CC1 >> O=C1[C@H]2C=C[C@H]2[C@]1(O)Cl  61.9 ± 0.7  14.3 ± 0.6
O=C(Cl)C(=O)C1C=CC1 >> O=C(Cl)[C@H]1O[C@@H]2C=C[C@@H]21  73.0 ± 0.7  20.9 ± 0.6